Computed barriers for different R in [R]CO with hydrogen cyanide (addition) (gas phase, electronic energies; relative to separate molecules; closed-shell steps only; lowest routes found; ±0.4 kcal/mol)

R = dihydroxyboryl: C#N.OCB(O)O → N=COCB(O)O

| R | barrier relative to R = H (kcal/mol) | reaction energy (kcal/mol) |
|---|---|---|
| trimethylsilyl | -1.5 | -15.1 |
| fluoro | -1.3 | -12.7 |
| ethyl | -0.2 | -14.7 |
| methoxymethyl | 0.0 | -11.8 |
| H | 0.0 | -14.9 |
| isopropyl | 0.0 | -14.4 |
| hydroxymethyl | 0.1 | -13.7 |
| vinyl | 0.4 | -13.6 |
| 2-thienyl | 0.8 | -13.3 |
| ethynyl | 0.9 | -13.1 |
| difluoromethyl | 0.9 | -10.5 |
| allyl | 1.4 | -13.1 |
| methoxy | 1.7 | -10.6 |
| formyl | 2.4 | -10.4 |
| amino | 2.5 | -13.9 |
| bromo | 2.5 | -10.7 |
| carboxy | 3.8 | -9.0 |
| methoxycarbonyl | 4.9 | -10.9 |
| dihydroxyboryl | 5.2 | -11.6 |
(R = H: 52.6 kcal/mol)